Calculated reaction energies (gas phase, no zero-point energy; products apart; ±1.5 kJ/mol)

reactant: C=[C:3]([C:2](O)(C=[CH2:1])CC)[OH:4]
product: C=[C:3]=[O:4].CC/[C:2](O)=C/[CH3:1]
bonds: broken C2-C3, O4-H5; formed C1-H5
reaction energy: 46 kJ/mol

reactant: C=[C:3]([C:2](O)(C=[CH2:1])CC)[OH:4]
product: C=[C:3]=[O:4].CC/[C:2](O)=C\[CH3:1]
bonds: broken C2-C3, O4-H5; formed C1-H5
reaction energy: 51 kJ/mol

reactant: C=C(O)[C:3](CC)([CH:2]=[CH2:1])[OH:4]
product: C=C(O)[C@@:3]1(CC)[CH2:1][C@H:2]1[OH:4]
bonds: broken C3-O4; formed C1-C3, C2-O4
reaction energy: 28 kJ/mol

reactant: C=C(O)[C:2](CC)([CH:1]=C)[OH:3]
product: C=C(O)[C:2](CC)=[O:3].C=[CH2:1]
bonds: broken C1-C2, O3-H4; formed C1-H4
reaction energy: 27 kJ/mol

reactant: C=C(O)[C:2](CC)([CH:1]=C)[OH:3]
product: C=C(O)[C:2](CC)=[C:1]=C.[OH2:3]
bonds: broken C1-H4, C2-O3; formed O3-H4
reaction energy: 85 kJ/mol

reactant: C=C[C:1](C(=C)O)([OH:2])[CH2:3]C
product: C=C[C:1](C(=C)O)=[O:2].C[CH3:3]
bonds: broken C1-C3, O2-H4; formed C3-H4
reaction energy: 19 kJ/mol